Computed barriers and reaction energies (gas phase, electronic energies; reactants and products apart; machine-learned potential, ±0.8 kcal/mol)

reactant: CC(=O)[OH:3].CC(C)CC(=O)[O:1][C:2](C)=O
product: CC(=O)[O:3][C:2](C)=O.CC(C)CC(=O)[OH:1]
bonds: broken O1-C2, O3-H4; formed O1-H4, C2-O3
barrier: 38 kcal/mol
reaction energy: 0 kcal/mol

reactant: CC(=[O:3])[OH:4].C[C:1](OC(=O)CF)=[O:2]
product: CC([O:3][C:1](C)(OC(=O)CF)[OH:2])=[O:4]
bonds: broken O4-H5; formed C1-O3, O2-H5
barrier: 10 kcal/mol
reaction energy: -4 kcal/mol

reactant: C[C:3](O)=[O:4].O=C(CF)OC(=[O:1])[CH3:2]
product: C[C:3](O)([O:1]C(OC(=O)CF)=[CH2:2])[OH:4]
bonds: broken C2-H5; formed O1-C3, H5-O4
barrier: 37 kcal/mol
reaction energy: 21 kcal/mol

reactant: CC(=O)O[C:1](CF)=[O:2].CC(=O)[OH:3]
product: CC(=O)O[C:1](CF)([OH:2])[O:3]C(C)=O
bonds: broken O3-H4; formed C1-O3, O2-H4
barrier: 45 kcal/mol
reaction energy: -6 kcal/mol